Calculated reactions, lowest barriers found (electronic energies, gas phase; relative to separate molecules; products in contact)

# C=C(Br)/C=C/Br.CCn1[nH]nnc1=O
* CCn1n[n+](CC(Br)/C=C/Br)nc1[O-], ΔE -134 ± 4 kJ/mol, barrier 149 ± 4 kJ/mol  (addition)

---

# CB1CCCC1.CN(S)PC#N
* CN(S)P[N+]#C[B-]1(C)CCCC1, ΔE -20 ± 4 kJ/mol, barrier 116 ± 4 kJ/mol
* C/C(=N/B1CCCC1)PN(C)S, ΔE -103 ± 4 kJ/mol, barrier 141 ± 4 kJ/mol

---

# C=C=C(S)CC.CC1CCN=N1
* C=C=C([S-])CC.CCCC[N+]#N, ΔE 29 ± 4 kJ/mol, barrier 229 ± 9 kJ/mol

---

# C=CC1=CN1.O=CC#CBr
* C=CC1=NC1/C(C=O)=C/Br, ΔE -342 ± 3 kJ/mol, barrier 23 ± 3 kJ/mol  (addition)
* C=C[C@@]1([C@@H](O)C#CBr)C=N1, ΔE -189 ± 3 kJ/mol, barrier 38 ± 3 kJ/mol  (addition)
* O=CC1=C(Br)C2NC2=CC1, ΔE -338 ± 3 kJ/mol, barrier 51 ± 3 kJ/mol  ([4+2] cycloaddition)
* OC=C=C(Br)C/C=C1C=N/1, ΔE -199 ± 3 kJ/mol, barrier 65 ± 3 kJ/mol  (addition)
* O=CC1=C(Br)CC=C2NC21, ΔE -341 ± 3 kJ/mol, barrier 70 ± 3 kJ/mol  ([4+2] cycloaddition)
* C=C[C@@]12N[C@@H]1OC=C=C2Br, ΔE -191 ± 3 kJ/mol, barrier 78 ± 3 kJ/mol  ([4+2] cycloaddition)
* BrC#C[C@@H]1CC=C2N[C@H]2O1, ΔE -147 ± 3 kJ/mol, barrier 90 ± 3 kJ/mol  ([4+2] cycloaddition)
* [O-]C=C=C(Br)C/C=C1C=[NH+]\1, ΔE 21 ± 9 kJ/mol, barrier 104 ± 3 kJ/mol  (addition)